Easiest calculated reactions found for CC(C)(C)C#N, by partner (gas phase, no zero-point energy; relative to separate molecules; closed-shell steps only; ±0.5 kcal/mol)

| partner | products | barrier (kcal/mol) | reaction energy (kcal/mol) |
|---|---|---|---|
| phosphine | CC(C)(C)C(=N)P | 52.2 | -3.2 |
| nitrone | CN1CN=C(C(C)(C)C)O1 | 14.1 | -23.1 |
| formic acid | CC(C)(C)C(=N)OC=O | 21.6 | 0.2 |
| hydrogen fluoride | CC(C)(C)C(=N)F | 44.4 | -3.4 |
| 1,3-butadiene | C=C=CC/N=C/C(C)(C)C | 57.7 | 15.1 |
| hydrogen sulfide | CC(C)(C)C(=N)S | 46.8 | -4.0 |
| ammonia | CC(C)(C)C(=N)N | 57.4 | -6.9 |
| silane | CC(C)(C)/C=N/[SiH3] | 49.9 | -19.3 |
| hydroxylamine | CC(C)(C)C(=N)NO | 53.3 | -10.2 |
| N,N-dimethylvinylamine | C=C/N=C(\N(C)C)C(C)(C)C | 66.3 | 3.0 |